Calculated reactions, lowest barriers found (electronic energies, gas phase; reactants and products apart; from a machine-learned potential, ±0.8 kcal/mol)

CCO[C@@](C)(N=C=O)[C@@H](O)F
  CCOC(C)(C=O)N=C=O.F   barrier 51.3 kcal/mol, energy change 15.4 kcal/mol
  C/C(=N\C=O)C(O)F.CC=O   barrier 58.5 kcal/mol, energy change 25.1 kcal/mol
  CCO[C@@]1(C)N=C(O)O[C@H]1F   barrier 60.3 kcal/mol, energy change 4.9 kcal/mol
  CCO/C(C)=C(\O)F.N=C=O   barrier 64.2 kcal/mol, energy change 26.1 kcal/mol
  C=C(N=C=O)C(O)F.CCO   barrier 76.2 kcal/mol, energy change 23.1 kcal/mol

C=C[C@@]1(O)C[C@H](O)CCN1
  C=CC1=NCCC(O)C1.O   barrier 38.7 kcal/mol, energy change 10.4 kcal/mol
  C=CC(=O)CC(O)CCN   barrier 40.0 kcal/mol, energy change 6.2 kcal/mol
  C=CC1=CC(O)CCN1.O   barrier 54.3 kcal/mol, energy change 11.2 kcal/mol
  C=C[C@@]1(O)C[C@H](O)[CH-]C[NH2+]1   barrier 73.9 kcal/mol, energy change 67.0 kcal/mol
  C=CC1(O)C=CCCN1.O   barrier 78.0 kcal/mol, energy change 16.6 kcal/mol
  C=CC(O)(CC=O)NCC   barrier 87.7 kcal/mol, energy change 12.9 kcal/mol

CCN1SC1F.OCOC#CCl
  CC[NH+]([S-])C(F)OCOC#CCl   barrier 45.5 kcal/mol, energy change -10.4 kcal/mol